Calculated reaction energies (electronic energies, gas phase; products apart; closed-shell steps only; machine-learned potential)

{
  "reactant": "C=C(CBr)CC(C)C[SiH3]",
  "reactions_kcal_mol": [
    {
      "product": "C=C(C)CBr.C=CC[SiH3]",
      "reaction_energy": 22,
      "error": 1
    },
    {
      "product": "C[C@@H]1C[SiH2]C[C@H](CBr)C1",
      "reaction_energy": -28,
      "error": 1
    },
    {
      "product": "C[C@@H]1C[C@@H](CBr)C[C@H]1[SiH3]",
      "reaction_energy": -15,
      "error": 1
    }
  ]
}


{
  "reactant": "S=C(Cl)C1=NC=C=C1Cl",
  "reactions_kcal_mol": [
    {
      "product": "ClC1=[S+][C@@]2(Cl)C3=C[N-][C@]312",
      "reaction_energy": 28,
      "error": 2
    },
    {
      "product": "S=C(Cl)C1=C=C(Cl)C=N1",
      "reaction_energy": -5,
      "error": 2,
      "type": "[1,5] shift of a group"
    },
    {
      "product": "S=C=C1N=CC(Cl)=C1Cl",
      "reaction_energy": -68,
      "error": 2,
      "type": "[1,5] shift of a group"
    },
    {
      "product": "S=C(Cl)C1(Cl)C#CC=N1",
      "reaction_energy": 27,
      "error": 2,
      "type": "[1,5] shift of a group"
    },
    {
      "product": "S=C(Cl)C1=C(Cl)C=C=N1",
      "reaction_energy": -6,
      "error": 2,
      "type": "[1,5] hydrogen shift"
    }
  ]
}


{
  "reactant": "CC(C)C1CCOC1=S",
  "reactions_kcal_mol": [
    {
      "product": "CC(C)C1=C(S)OCC1",
      "reaction_energy": 13,
      "error": 1
    },
    {
      "product": "C=CC(C(O)=S)C(C)C",
      "reaction_energy": 11,
      "error": 1
    },
    {
      "product": "CC(C)C(=C=S)CCO",
      "reaction_energy": 28,
      "error": 1
    },
    {
      "product": "C/C=C\\C(C)C.O=C=S",
      "reaction_energy": 0,
      "error": 1
    },
    {
      "product": "CC(C)C(C=S)CC=O",
      "reaction_energy": 17,
      "error": 1
    }
  ]
}


{
  "reactant": "C/C=C(/C)C(P)OC",
  "reactions_kcal_mol": [
    {
      "product": "C=O.CC/C(C)=C/P",
      "reaction_energy": 8,
      "error": 1,
      "type": "loss of formaldehyde"
    }
  ]
}